Calculated reactions, lowest barriers found (electronic energies, gas phase; products apart; closed-shell steps only)

# C=CCC(=C)C(O)=S
1. C=CCC(=C)C(=O)S; energy change -1.1 ± 0.6 kcal/mol   barrier 29.9 ± 0.6 kcal/mol  ([1,3] hydrogen shift)
2. C=C1CC(C)OC1=S; energy change -11.7 ± 0.6 kcal/mol   barrier 55.2 ± 0.6 kcal/mol
3. OC1=C2CCC(C2)S1; energy change 25.9 ± 0.6 kcal/mol   barrier 62.9 ± 2.1 kcal/mol
4. OC1=C2CC(CS1)C2; energy change 36.7 ± 0.6 kcal/mol   barrier 64.8 ± 0.6 kcal/mol
5. C#CC(O)=S.C=CC; energy change 42.8 ± 0.6 kcal/mol   barrier 72.0 ± 0.6 kcal/mol  (loss of propene)
6. C=C1C=CCSC1O; energy change -3.7 ± 0.6 kcal/mol   barrier 73.6 ± 0.6 kcal/mol

# C=C1CCBC1C
1. BC(C)C(=C)C=C; energy change 23.1 ± 0.5 kcal/mol   barrier 42.0 ± 0.5 kcal/mol
2. C=C1CCBCC1; energy change -3.8 ± 0.5 kcal/mol   barrier 43.9 ± 0.5 kcal/mol
3. B=CCC(=C)CC; energy change 41.0 ± 0.5 kcal/mol   barrier 59.5 ± 0.5 kcal/mol
4. CC1=CCBCC1; energy change -6.7 ± 0.5 kcal/mol   barrier 79.5 ± 0.5 kcal/mol

# CSC(=N)[C@H]1C[C@@H]1N
1. CSC1=CCC(N)N1; energy change -12.5 ± 0.6 kcal/mol   barrier 40.0 ± 0.6 kcal/mol  ([1,3] shift of a group)
2. CS/C(N)=C/C[C]N; energy change 29.8 ± 0.6 kcal/mol   barrier 57.0 ± 0.6 kcal/mol
3. CSC(=N)/C=C/CN; energy change -5.4 ± 0.6 kcal/mol   barrier 58.0 ± 0.6 kcal/mol
4. CSC(=N)C/C=C/N; energy change -9.5 ± 0.6 kcal/mol   barrier 62.5 ± 2.1 kcal/mol
5. CSC(=N)C(C)C=N; energy change -10.4 ± 0.6 kcal/mol   barrier 65.8 ± 2.1 kcal/mol
6. CS/C(N)=C1\CC1N; energy change 19.5 ± 0.6 kcal/mol   barrier 70.6 ± 0.6 kcal/mol  ([1,3] hydrogen shift)

# C/C=C(/CCN(C)C)OC=S
1. C/C=C(/CCN(C)C)SC=O; energy change -10.4 ± 0.8 kcal/mol   barrier 42.1 ± 0.8 kcal/mol  ([1,3] shift of a group)
2. C=CC(=O)CCN(C)C.C=S; energy change 19.4 ± 0.8 kcal/mol   barrier 54.4 ± 0.8 kcal/mol
3. CC=C=CCN(C)C.O=CS; energy change 25.6 ± 0.8 kcal/mol   barrier 55.6 ± 0.8 kcal/mol
4. C=C/C(CCN(C)C)=[O+]\C[S-]; energy change 55.9 ± 2.1 kcal/mol   barrier 60.7 ± 2.1 kcal/mol  ([1,5] hydrogen shift)
5. C/C=C/CCN(C)C.O=C=S; energy change -20.6 ± 0.8 kcal/mol   barrier 73.7 ± 0.8 kcal/mol

# C/C=C(/N)C(=S)CCC
1. C=C/C(N)=C(\S)CCC; energy change 0.0 ± 0.6 kcal/mol   barrier 27.8 ± 0.6 kcal/mol  ([1,5] hydrogen shift)
2. C/C=C(N)\C(S)=C\CC; energy change 0.3 ± 0.6 kcal/mol   barrier 62.0 ± 0.6 kcal/mol  ([1,3] hydrogen shift)
3. CCCC(=S)C(=N)CC; energy change -5.1 ± 0.6 kcal/mol   barrier 63.4 ± 0.6 kcal/mol  ([1,3] hydrogen shift)

# CC(O)=C=C1CNC1=O
1. CC(=O)/C=C1/CNC1=O; energy change -23.9 ± 0.6 kcal/mol   barrier 41.3 ± 0.6 kcal/mol  ([1,3] hydrogen shift)
2. CNC(=O)C#CC(C)=O; energy change -10.1 ± 0.6 kcal/mol   barrier 58.5 ± 0.7 kcal/mol
3. CC(=O)C#CCNC=O; energy change -8.6 ± 0.6 kcal/mol   barrier 59.1 ± 0.6 kcal/mol
4. C=C=C=C(C)O.N=C=O; energy change 12.0 ± 0.7 kcal/mol   barrier 61.5 ± 0.7 kcal/mol  (retro-[2+2] cycloaddition)
5. CC(O)=C=C1CN=C1O; energy change 14.9 ± 0.6 kcal/mol   barrier 66.3 ± 0.6 kcal/mol  ([1,3] hydrogen shift)
6. CC(O)=C=CCN=C=O; energy change -7.8 ± 0.6 kcal/mol   barrier 90.7 ± 0.6 kcal/mol
7. C/C(O)=C/C(=C=O)C=N; energy change -12.8 ± 0.6 kcal/mol   barrier 92.9 ± 2.2 kcal/mol

# CCOC(N)COC(C)=O
1. CC(=O)OCC=N.CCO; energy change 17.7 ± 0.7 kcal/mol   barrier 59.3 ± 0.7 kcal/mol  (loss of ethanol)
2. CCOC(CO)NC(C)=O; energy change -1.4 ± 0.7 kcal/mol   barrier 59.8 ± 0.7 kcal/mol
3. C=C(N)OCC.CC(=O)O; energy change 7.7 ± 0.7 kcal/mol   barrier 63.3 ± 0.7 kcal/mol  (loss of acetic acid)

# CC(/C=C/S)OCO
1. C/C=C/CS.O=CO; energy change -10.4 ± 0.6 kcal/mol   barrier 43.1 ± 0.6 kcal/mol  (loss of formic acid)
2. C=O.CC(O)/C=C/S; energy change 16.8 ± 0.6 kcal/mol   barrier 46.8 ± 0.6 kcal/mol  (loss of formaldehyde)
3. C[C@H]1OCO[C@@H]1CS; energy change -10.0 ± 0.6 kcal/mol   barrier 57.5 ± 0.6 kcal/mol
4. C[C@H]1C[C@H](S)OCO1; energy change -14.2 ± 0.6 kcal/mol   barrier 61.5 ± 0.6 kcal/mol
5. CC(CC=S)OCO; energy change -1.1 ± 0.6 kcal/mol   barrier 61.8 ± 0.6 kcal/mol  ([1,3] hydrogen shift)
6. C[C@H]1C[C@@H](S)OCO1; energy change -13.4 ± 0.6 kcal/mol   barrier 62.5 ± 0.6 kcal/mol
7. C/C=C/C=S.OCO; energy change 8.6 ± 0.6 kcal/mol   barrier 63.1 ± 0.6 kcal/mol
8. C/C=C\C=S.OCO; energy change 10.4 ± 0.6 kcal/mol   barrier 67.7 ± 0.6 kcal/mol
9. C=C/C=C/S.OCO; energy change 12.7 ± 0.6 kcal/mol   barrier 70.0 ± 0.6 kcal/mol